[4+2] cycloaddition, calculated reaction energy and barrier (gas phase, electronic energies; relative to separate molecules)

reaction energy, barrier in kcal/mol
C=C=CC#CF.N#CSC1CO1>>C=C1C=C=C(F)C(SC2CO2)=N1  -36.8 ± 0.9  26.9 ± 0.8
C#C/C(O)=C\F.C#CCCNO>>ONCCC1=CC(F)C(O)=C=C1  -39.1 ± 0.8  31.4 ± 0.8
C=C=CC#CF.N#CSC1CO1>>C=C1C=C=C(F)N=C1SC1CO1  -37.8 ± 2.2  22.2 ± 0.9
C/C(=C\F)CS.C=CC1=CCN1>>C[C@]1(CS)CC=C2NC[C@H]2[C@@H]1F  -45.7 ± 0.8  24.7 ± 0.8
C/C=N/C(=O)Br.C=CC#CCF>>C/C=N/C1(Br)CC=C=C(CF)O1  7.2 ± 0.8  39.5 ± 0.8
C#CC(F)=C=C.C=CC(=O)C#N>>C=CC1(C#N)OC=C=C(F)C1=C  -14.6 ± 0.9  30.6 ± 0.8
C=C1ON(C)C1=C=O.S=C1CCP1>>CN1OC2=C1C(=O)SC1(CCP1)C2  -58.4 ± 0.9  5.4 ± 0.9
C=C1ON(C)C1=C=O.S=C1CCP1>>CN1OC2=C1C(=O)C1(CCP1)SC2  -55.1 ± 0.9  10.1 ± 1.0
C#CC(F)=C=C.C=CC(=O)C#N>>C=C1C(F)=C=CCC1C(=O)C#N  -36.9 ± 0.8  18.0 ± 0.8
C/C=N/C(=O)O.Clc1ccco1>>C[C@H]1N=C(O)O[C@@H]2C=C(Cl)O[C@H]12  -6.5 ± 0.9  23.7 ± 0.8
CC(=O)N1SS1.N=C=CC(N)=S>>CC1(N2SS2)OC(=N)C=C(N)S1  -20.5 ± 0.9  14.8 ± 0.8
C#CC(F)=C=C.C=CC(=O)C#N>>C=C1CC(C(=O)C#N)C=C=C1F  -36.3 ± 0.9  18.0 ± 0.9